Computed reactant, transition state and product (gas phase, electronic energies; ±0.4 kcal/mol)

OSC1CO1 → O[S+]1[CH-]CO1 ([1,2] shift of a group)

9
reactant, positions in Å
O 1.343 0.102 -1.801
S 1.516 -0.146 -0.166
C -0.086 0.391 0.394
C -1.137 -0.591 0.652
O -0.339 -0.051 1.717
H 1.719 0.963 -2.002
H -0.344 1.423 0.185
H -2.169 -0.267 0.661
H -0.942 -1.629 0.420

9
transition state, 37.8 kcal/mol above the reactant
O 1.552 0.489 -1.692
S 1.266 0.074 -0.083
C -0.388 0.256 -0.121
C -1.054 -0.618 0.848
O -0.026 -0.423 1.769
H 2.232 1.172 -1.695
H -0.816 1.106 -0.650
H -2.017 -0.209 1.172
H -1.187 -1.653 0.511

9
product, 17.2 kcal/mol relative to the reactant
O 1.505 1.007 -1.410
S 1.047 0.199 0.059
C -0.521 0.115 -0.367
C -1.004 -0.570 0.850
O 0.228 -0.663 1.506
H 2.452 1.152 -1.339
H -0.965 0.474 -1.281
H -1.734 0.028 1.405
H -1.446 -1.548 0.638

Bond lengths, start to saddle to product (Å; atoms in order): C3–O5 1.42, 2.04, 2.16; S2–O5 2.64, 2.31, 1.87